Easiest reactions found, calculated (electronic energies, gas phase; reactants and products apart; closed-shell steps only)

{"reactant": "CC1=C([SiH3])[C@H](C)C[C@H]1O", "reactions_kj_mol": [{"product": "CC1=CCC(C)=C1[SiH3].O", "barrier": 278, "reaction_energy": 31, "error": 3, "type": "loss of water"}, {"product": "C/C(C=O)=C(\\[SiH3])C(C)C", "barrier": 363, "reaction_energy": 45, "error": 3}, {"product": "C/C=C(\\[SiH3])C(C)CC=O", "barrier": 368, "reaction_energy": 53, "error": 3}]}

---

{"reactant": "BrCCC1=NC1.C=CN1NN1OC", "reactions_kj_mol": [{"product": "CON1NN1C(C)N1C/C1=C\\CBr", "barrier": 155, "reaction_energy": -92, "error": 4, "type": "addition"}, {"product": "CON1NN1CCN1C=C1CCBr", "barrier": 200, "reaction_energy": 49, "error": 4, "type": "addition"}]}

---

{"reactant": "OOC1=CCC1", "reactions_kj_mol": [{"product": "C=CC(=C)OO", "barrier": 153, "reaction_energy": -37, "error": 1, "type": "ring opening"}]}

---

{"reactant": "CC1=CCON1C", "reactions_kj_mol": [{"product": "C/N=C(\\C)CC=O", "barrier": 183, "reaction_energy": -148, "error": 9}, {"product": "C/N=C(/C)CC=O", "barrier": 203, "reaction_energy": -143, "error": 9}]}

---

{"reactant": "C=CC(N)=C=O.C=CNS", "reactions_kj_mol": [{"product": "NC1=CCC(NS)CC1=O", "barrier": 72, "reaction_energy": -249, "error": 3, "type": "[4+2] cycloaddition"}, {"product": "CC(C/C=N/S)C(N)=C=O", "barrier": 128, "reaction_energy": -115, "error": 3, "type": "addition"}, {"product": "C=C[N+]#[SH]=C([O-])C(N)C=C", "barrier": 149, "reaction_energy": 43, "error": 3, "type": "addition"}, {"product": "C=CC(N)C(=O)C/C=N\\S", "barrier": 154, "reaction_energy": -144, "error": 3, "type": "addition"}, {"product": "C=CN(S)C(N)(C=C)C=O", "barrier": 165, "reaction_energy": -83, "error": 9, "type": "addition"}, {"product": "N=CCC(CS)C(N)=C=O", "barrier": 191, "reaction_energy": -141, "error": 9}]}

---

{"reactant": "CC/C(Br)=C(\\CC)OP", "reactions_kj_mol": [{"product": "CC/C(=[O+]/[PH-])C(Br)CC", "barrier": 187, "reaction_energy": 99, "error": 9, "type": "[1,4] hydrogen shift"}, {"product": "Br.CC=C=C(CC)OP", "barrier": 285, "reaction_energy": 128, "error": 3, "type": "loss of hydrogen bromide"}, {"product": "CCC(CC)=C(Br)OP", "barrier": 339, "reaction_energy": 5, "error": 3}, {"product": "CC=C=C(Br)CC.OP", "barrier": 341, "reaction_energy": 118, "error": 3}, {"product": "C.C=C(OP)/C(Br)=C/C", "barrier": 343, "reaction_energy": 78, "error": 9, "type": "loss of methane"}]}